Calculated reactions, lowest barriers found (electronic energies, gas phase; relative to separate molecules; products apart, ions in contact; closed-shell steps only)

reaction, reaction energy, barrier (kJ/mol)
BO.C#CC1CO1>>OB/C=C/C1CO1,-220 ± 2,66 ± 2
BO.C#CC1CO1>>C#CC1C[OH+][BH2-]O1,-83 ± 2,136 ± 2
BO.C#CC1CO1>>C#CCCOBO,-333 ± 2,146 ± 2
BO.C#CC1CO1>>OBC#CC1CO1.[H][H],-37 ± 2,155 ± 2
BO.C#CC1CO1>>C#CC(C)OBO,-330 ± 2,160 ± 2
BO.C#CC1CO1>>C#CCOCBO,-154 ± 2,201 ± 2
BO.C#CC1CO1>>BOCC(O)C#C,-114 ± 2,222 ± 2
NC(=O)C1CO1.NO>>NO[C@](N)(O)[C@H]1CO1,0 ± 2,152 ± 2
NC(=O)C1CO1.NO>>N[C@](O)(NO)[C@@H]1CO1,0 ± 2,152 ± 2
NC(=O)C1CO1.NO>>N.NOC(=O)C1CO1,10 ± 2,186 ± 2
NC(=O)C1CO1.NO>>NOC(CO)C(N)=O,-121 ± 2,191 ± 2
NC(=O)C1CO1.NO>>N.O=C(NO)C1CO1,2 ± 2,202 ± 2
NO.c1coc(C2CO2)c1>>ONCC(O)c1ccco1,-146 ± 3,214 ± 3
NO.c1coc(C2CO2)c1>>NO[C@]1([C@@H]2CO2)CC=CO1,-15 ± 3,219 ± 3
NO.c1coc(C2CO2)c1>>ON[C@H]1CC=C([C@@H]2CO2)O1,-33 ± 3,255 ± 3
NO.c1coc(C2CO2)c1>>ON[C@H]1C=CO[C@@H]1[C@H]1CO1,-13 ± 3,259 ± 3
CC(=O)C1CO1.NO>>C[C@](O)(NO)[C@H]1CO1,-52 ± 2,119 ± 2
CC(=O)C1CO1.NO>>C[C@](O)(ON)[C@H]1CO1,-48 ± 2,143 ± 2
CC(=O)C1CO1.NO>>CC(=O)C(O)CON,-128 ± 2,209 ± 3
CC(=O)C1CO1.NO>>C.NOC(=O)C1CO1,-45 ± 2,305 ± 2
NO.c1csc(C2CO2)c1>>C1=CC(C2CO2)=[S+]C1.N[O-],164 ± 9,179 ± 9
NO.c1csc(C2CO2)c1>>ON[C@]1([C@H]2CO2)C=CCS1,-3 ± 3,229 ± 3
NO.c1csc(C2CO2)c1>>C1=CC(C2CO2)=[S+]C1.[NH-]O,211 ± 9,233 ± 9
NO.c1csc(C2CO2)c1>>ON[C@]1([C@H]2CO2)CC=CS1,-12 ± 3,237 ± 3
NO.c1csc(C2CO2)c1>>NO[C@H]1CC=C([C@H]2CO2)S1,-1 ± 3,239 ± 3
NO.c1csc(C2CO2)c1>>ON[C@H]1CC=C([C@H]2CO2)S1,-14 ± 3,239 ± 3
NO.c1csc(C2CO2)c1>>ON[C@H]1C=C([C@@H]2CO2)SC1,-9 ± 3,266 ± 3
C=C(C)C1CO1.NO>>CC(C)(ON)C1CO1,-80 ± 2,190 ± 2
C=C(C)C1CO1.NO>>C[C@H](CON)[C@H]1CO1,-59 ± 2,225 ± 2
C=C(C)C1CO1.NO>>C[C@H](CNO)[C@@H]1CO1,-85 ± 2,240 ± 2
C=C(C)C1CO1.NO>>C[C@H](CON)[C@@H]1CO1,-61 ± 2,245 ± 2
CC(C)C1CO1.NO>>CC(C)C(O)CON,-113 ± 2,204 ± 2
CC(C)C1CO1.NO>>CC(C)C(CO)NO,-124 ± 2,209 ± 2
NCC1CO1.NO>>NCC(O)C[NH2+][O-],-89 ± 2,177 ± 2
NCC1CO1.NO>>NO.OCC1CN1,-8 ± 2,191 ± 2
NCC1CO1.NO>>NCC(O)CON,-119 ± 2,204 ± 2
NCC1CO1.NO>>NCC(CO)NO,-145 ± 2,209 ± 2
NCC1CO1.NO>>COC(CN)ON,-101 ± 2,310 ± 2
NCC1CO1.NO>>NCCOCNO,-117 ± 2,355 ± 2
C1CO1.NO>>NOCCO,-115 ± 1,211 ± 2
C1CO1.NO>>OCCNO,-143 ± 2,213 ± 1
C1CO1.NO>>COCNO,-113 ± 1,359 ± 1
C1CO1.NO>>NC1CO1.O,-201 ± 1,398 ± 2
COC(=O)C1CO1.NO>>CO[C@](O)(NO)[C@@H]1CO1,-5 ± 3,157 ± 3
COC(=O)C1CO1.NO>>CO.O=C(NO)C1CO1,3 ± 3,170 ± 3
COC(=O)C1CO1.NO>>CO.NOC(=O)C1CO1,11 ± 3,173 ± 3
COC(=O)C1CO1.NO>>COC(=O)C(CO)ON,-120 ± 3,214 ± 3
COC(=O)C1CO1.NO>>COC(=O)C(OC)ON,-86 ± 3,315 ± 3
FC(F)(F)C1CO1.NO>>ONCC(O)C(F)(F)F,-149 ± 3,193 ± 3
FC(F)(F)C1CO1.NO>>OCC(NO)C(F)(F)F,-140 ± 3,236 ± 3
C=CCC1CO1.NO>>C[C@H](C[C@H]1CO1)ON,-83 ± 2,195 ± 2
C=CCC1CO1.NO>>C[C@H](C[C@@H]1CO1)ON,-84 ± 2,197 ± 2
C=CCC1CO1.NO>>C=CCC(CO)ON,-124 ± 2,199 ± 2
C=CCC1CO1.NO>>C=CCC(CO)NO,-143 ± 2,207 ± 2
C=CCC1CO1.NO>>ONCCCC1CO1,-85 ± 2,210 ± 2
C=CCC1CO1.NO>>C[C@H](C[C@H]1CO1)NO,-97 ± 2,217 ± 2
C=CCC1CO1.NO>>NOCCCC1CO1,-70 ± 2,219 ± 2